Calculated reactions, lowest barriers found (gas phase, no zero-point energy; products apart; closed-shell steps only; machine-learned potential, ±0.5 kcal/mol)

Reactant: CC1=NOCC1Cl
Product: Cc1ccon1.Cl
Barrier: 46.8 kcal/mol
Reaction energy: -3.9 kcal/mol

Reactant: CC1=NOCC1Cl
Product: C=C1NOCC1Cl
Barrier: 79.0 kcal/mol
Reaction energy: 19.2 kcal/mol

Reactant: CC1=NOCC1Cl
Product: C/C(Cl)=C(/C)N=O
Barrier: 81.8 kcal/mol
Reaction energy: 20.0 kcal/mol

Reactant: CC1=NOCC1Cl
Product: C=C(Cl)C(C)N=O
Barrier: 88.2 kcal/mol
Reaction energy: 28.9 kcal/mol